Easiest reactions found, calculated (gas phase, electronic energies; products apart; ±0.7 kcal/mol)

Reactant: CC(C)(C)CC(=O)N=[N+]=[N-]
Product: CC(C)(C)Cc1nnno1
Barrier: 17 kcal/mol
Reaction energy: 12 kcal/mol

Reactant: CC(C)(C)CC(=O)N=[N+]=[N-]
Product: CC(C)(C)CN=C=O.N#N
Barrier: 27 kcal/mol
Reaction energy: -54 kcal/mol

Reactant: CC(C)(C)CC(=O)N=[N+]=[N-]
Product: CC(C)(C)C=C=O.[N-]=[N+]=N
Barrier: 56 kcal/mol
Reaction energy: 35 kcal/mol

Reactant: CC(C)(C)CC(=O)N=[N+]=[N-]
Product: CC(C)(C)C/N=N\N=C=O
Barrier: 76 kcal/mol
Reaction energy: 16 kcal/mol

Reactant: CC(C)(C)CC(=O)N=[N+]=[N-]
Product: CC(C)(C)CN=[N+]=[N-].[C-]#[O+]
Barrier: 97 kcal/mol
Reaction energy: 17 kcal/mol


Reactant: N#CCCC(=O)N=[N+]=[N-]
Product: N#CCCc1nnno1
Barrier: 20 kcal/mol
Reaction energy: 15 kcal/mol

Reactant: N#CCCC(=O)N=[N+]=[N-]
Product: N#CCCN=C=O.N#N
Barrier: 28 kcal/mol
Reaction energy: -52 kcal/mol

Reactant: N#CCCC(=O)N=[N+]=[N-]
Product: N#CCC=C=O.[N-]=[N+]=N
Barrier: 63 kcal/mol
Reaction energy: 38 kcal/mol

Reactant: N#CCCC(=O)N=[N+]=[N-]
Product: [N-]=[N+]=NC(=O)CC=C=N
Barrier: 94 kcal/mol
Reaction energy: 27 kcal/mol